Substituent effects on [R]Cc1ccccc1 ([1,5] hydrogen shift), calculated (electronic energies, gas phase; closed-shell steps only; lowest routes found; ±0.6 kcal/mol)

R = dimethylphosphino: CP(C)Cc1ccccc1 → CP(C)C=C1C=CCC=C1

| R | barrier relative to R = H (kcal/mol) | reaction energy (kcal/mol) |
|---|---|---|
| 2-hydroxyethyl | -1.6 | 25.8 |
| silyl | 0.1 | 27.5 |
| fluoro | -2.6 | 26.1 |
| chloro | -1.6 | 26.2 |
| formyl | -1.5 | 23.3 |
| bromo | -0.7 | 27.7 |
| methylthio | 0.2 | 25.8 |
| hydroxy | -6.3 | 23.1 |
| dimethylphosphino | -0.1 | 27.2 |
| difluoromethyl | 3.5 | 29.5 |
| amino | -7.0 | 21.5 |
| carboxymethyl | -0.7 | 28.3 |
| H | 0.0 | 28.1 |
(R = H: 98.8 kcal/mol)